Retro-[4+2] cycloaddition: 12 computed examples (gas phase, electronic energies; products apart; closed-shell steps only; ±0.6 kcal/mol)

(barrier, reaction energy; kcal/mol)
C#C/C=N/C1=C(O)COCS1 → C#C/C=N/C(=S)C(=C)O.C=O: 39.3, +23.1
C1=CN2CCC1O2 → C=C.c1cnoc1: 28.9, -4.7
BC1=C=CNC(Cl)O1 → BC#CC=N.O=CCl: 15.7, -11.3
CC(C)C1=C=NCCO1 → C=NC#CC(C)C.C=O: 39.5, +11.9
C#CC1=C=CCC(Br)O1 → C#CC#CC=C.O=CBr: 28.7, -7.9
CC1C=CNO[SiH2]1 → C/C=C\C=N.O=[SiH2]: 22.4, +9.0
C=C=C=C1OC=NNS1 → C=C=C=C=S.N=NC=O: 40.2, +15.4
CC1(C)C=C=NCC1 → C=C.CC(C)=CC#N: 22.3, -19.6
CC1C=NCCN1C → C=N/C=C/C.C=NC: 60.5, +35.9
CC1C=CNO[SiH2]1 → C/C=C/C=N.O=[SiH2]: 18.5, +7.2
[SiH3]OC1=CCCOC1 → C=CC(=C)O[SiH3].C=O: 56.0, +28.3
C=CC1(C)OCC=CN1S → C=C/C=N/S.C=CC(C)=O: 34.0, +9.4